Ring opening, calculated reaction energy and barrier (electronic energies, gas phase; closed-shell steps only)

reaction energy, barrier in kcal/mol
C/C(S)=C(/N)N1CO1 → CC(=[SH+])/C(N)=N/C[O-]: 6.9 ± 2.1, 10.5 ± 2.1
F[C@H]1C[C@H]2N=C1NO2 → [O-]/[NH+]=C1/N=CCC1F: -78.0 ± 2.1, 11.9 ± 2.2
N#CC[BH2-][N+]1=C(F)OCN1 → C=[NH+]N([BH2-]CC#N)C(=O)F: -10.9 ± 0.7, 13.4 ± 0.7
OC1=C(Cl)NNS1 → N=[NH+]/C(Cl)=C(/O)[S-]: -11.3 ± 0.5, 14.9 ± 0.5
CS/N=C(\CBr)C1C=NC1=O → CS/N=C(/C=C/N=C=O)CBr: -22.5 ± 0.8, 20.4 ± 0.8
CN1N(CCN)[S+]1[BH2-]C(=O)Cl → C/N=[N+](/CCN)S[BH2-]C(=O)Cl: -24.9 ± 0.8, 21.0 ± 0.8
CC1=C2N(Cl)CC2(F)S1 → CC(=S)C1=C(F)CN1Cl: -23.9 ± 0.6, 22.6 ± 0.6
C[C@H](N)[C@@H]1NCS1 → CC(N)/C=[NH+]/C[S-]: 17.1 ± 0.5, 25.4 ± 0.5
CN1C=C/C1=C\O → C/N=C/C=C=CO: -6.3 ± 0.5, 32.6 ± 0.5
CCN1NN1CC(C)=S → CC/N=[NH+]/[N-]CC(C)=S: -20.6 ± 0.6, 33.1 ± 0.6
C[C@]1(C(=O)F)C=C[C@@H]1S → C/C(=C/C=C\S)C(=O)F: -12.8 ± 0.6, 33.3 ± 0.6
CC1ON=C1C#CP → C/C=C(\C#CP)N=O: 1.7 ± 0.6, 34.5 ± 0.6
SCC1C=NO1 → O=N/C=C/CS: 0.7 ± 2.0, 36.2 ± 0.4
CCOC(=O)N1CN1 → C=[NH+]/N=C(/[O-])OCC: -4.8 ± 0.6, 42.8 ± 0.6
CC(Br)C1NN1 → CC(Br)/C=[NH+]/[NH-]: 7.1 ± 0.4, 48.6 ± 0.4